Calculated reactions, lowest barriers found (gas phase, no zero-point energy; reactants and products apart; closed-shell steps only)

CSC=C=C1CNC(C)C1
  C=C(C#CSC)CC(C)N   Ea = 64.7 ± 0.7 kcal/mol, ΔE 9.5 ± 0.7 kcal/mol
  C=C(/C=C/SC)C/N=C/C   Ea = 67.8 ± 0.7 kcal/mol, ΔE -3.8 ± 0.7 kcal/mol
  C/C(C=S)=C1/CNC(C)C1   Ea = 71.1 ± 0.7 kcal/mol, ΔE -20.4 ± 0.7 kcal/mol
  C=C(/C=C/SC)C/N=C\C   Ea = 72.9 ± 2.1 kcal/mol, ΔE -0.3 ± 0.7 kcal/mol

---

C[C@@]1(O)C=N[C@@]1(C)CS
  C/C(O)=C\N=C(/C)CS   Ea = 30.9 ± 0.6 kcal/mol, ΔE -13.0 ± 0.6 kcal/mol
  C/C(O)=C/N=C(/C)CS   Ea = 40.7 ± 0.6 kcal/mol, ΔE -17.5 ± 0.7 kcal/mol
  C=S.CC1=NCC1(C)O   Ea = 50.5 ± 0.6 kcal/mol, ΔE 24.7 ± 0.6 kcal/mol
  C=NC(C)(CS)C(C)=O   Ea = 64.5 ± 2.1 kcal/mol, ΔE -12.3 ± 0.6 kcal/mol
  C[C@@]1(CS)N[C@H]2O[C@]21C   Ea = 69.7 ± 0.7 kcal/mol, ΔE 11.6 ± 0.6 kcal/mol
  C=C1C=NC1(C)CS.O   Ea = 72.8 ± 0.7 kcal/mol, ΔE 13.9 ± 0.6 kcal/mol

---

CC1CNOP1.CN=C=NOC
  CO/N=C\N(C)P1ONCC1C   Ea = 34.9 ± 0.9 kcal/mol, ΔE -45.2 ± 0.8 kcal/mol

---

NC(F)/C=C1/CN1
  F.N/C=C/C1=NC1   Ea = 22.6 ± 0.5 kcal/mol, ΔE 3.7 ± 0.5 kcal/mol
  F.N/C=C\C1=NC1   Ea = 27.1 ± 0.5 kcal/mol, ΔE 0.6 ± 0.5 kcal/mol
  F.N=C/C=C1/CN1   Ea = 37.0 ± 0.5 kcal/mol, ΔE 11.3 ± 0.5 kcal/mol
  N[C@@H](F)[C@@H]1[C@H]2CN12   Ea = 73.2 ± 0.5 kcal/mol, ΔE 3.4 ± 0.5 kcal/mol

---

ONC1(Cl)CC=C1CS
  Cl.O/N=C1\CC=C1CS   Ea = 23.7 ± 0.7 kcal/mol, ΔE 5.8 ± 0.6 kcal/mol
  C=C/C(CS)=C(/Cl)NO   Ea = 35.7 ± 0.6 kcal/mol, ΔE -4.5 ± 0.6 kcal/mol
  ON[C@@]1(Cl)CC[C@]12CS2   Ea = 60.7 ± 0.7 kcal/mol, ΔE -8.7 ± 0.6 kcal/mol
  O/N=C(\Cl)C/C=C/CS   Ea = 70.8 ± 2.1 kcal/mol, ΔE -16.1 ± 0.6 kcal/mol

---

C[C@@H](CN=N)[C@@]1(C)N[C@@H]1N
  C[C@@H](CN=N)[C@@](C)(N)C=N   Ea = 49.5 ± 0.7 kcal/mol, ΔE -12.5 ± 0.7 kcal/mol
  C[C@@H](CN=[N-])[C@@](C)(N)C=[NH2+]   Ea = 53.5 ± 2.1 kcal/mol, ΔE 19.3 ± 2.1 kcal/mol
  C=C[C@@]1(C)N[C@@H]1N.C=NN   Ea = 59.3 ± 0.8 kcal/mol, ΔE 22.8 ± 0.7 kcal/mol
  C[C@@H](CN=N)[C@]1(C)C=N1.N   Ea = 63.5 ± 0.7 kcal/mol, ΔE 24.7 ± 0.7 kcal/mol
  C=C(C(N)N)C(C)CN=N   Ea = 68.4 ± 0.7 kcal/mol, ΔE -6.3 ± 0.7 kcal/mol
  C[C@@H](CN=N)[C@@H](C)C(=N)N   Ea = 72.6 ± 2.1 kcal/mol, ΔE -25.3 ± 0.7 kcal/mol
  C/C(CN=N)=C(\C)C(N)N   Ea = 76.3 ± 0.7 kcal/mol, ΔE -6.4 ± 0.7 kcal/mol

---

CSC[C@@H](CS)[C@H](C)O
  C/C=C(\CS)CSC.O   Ea = 71.6 ± 0.6 kcal/mol, ΔE 12.0 ± 0.6 kcal/mol
  C=CC(CS)CSC.O   Ea = 72.2 ± 0.6 kcal/mol, ΔE 15.3 ± 0.6 kcal/mol
  C=C(CSC)C(C)O.S   Ea = 74.0 ± 0.6 kcal/mol, ΔE 18.5 ± 0.6 kcal/mol
  C=S.CSCCC(C)O   Ea = 86.4 ± 0.6 kcal/mol, ΔE 26.9 ± 0.6 kcal/mol

---

C#CC(N=O)SN
  NSC=C=CN=O   Ea = 25.4 ± 0.5 kcal/mol, ΔE -4.4 ± 0.5 kcal/mol
  NSc1ccon1   Ea = 38.4 ± 0.5 kcal/mol, ΔE -62.9 ± 0.5 kcal/mol
  C=C=CN=O.N=S   Ea = 44.1 ± 0.5 kcal/mol, ΔE 35.2 ± 2.1 kcal/mol
  C#C/C(=N/O)SN   Ea = 55.9 ± 0.5 kcal/mol, ΔE -16.7 ± 0.5 kcal/mol